Isomers, calculated energies in kcal/mol (gas phase, no zero-point energy; best shapes found)

| isomer | energy |
|---|---|
| CC1CNC(F)=C1Br | 0.0 |
| C[C@H]1C[C@]1(Br)C(=N)F | 5.8 ± 0.6 |
| C[C@H]1C[C@@]1(Br)C(=N)F | 6.3 ± 0.6 |
| C[C@H]1C=[NH+][C-](F)[C@H]1Br | 27.9 ± 0.6 |
| C[C@H]1CN2[C@H](F)[C@]12Br | 30.4 ± 0.6 |
| C=[NH+][C-](F)/C(Br)=C\C | 41.3 ± 0.6 |

---

| isomer | energy |
|---|---|
| C=C(/C=C/CC(=O)O)CBr | 0.0 |
| O=C(O)C/C=C/[C@H]1C[C@H]1Br | 11.9 ± 0.7 |
| CC(Br)C=C=CCC(=O)O | 13.3 ± 0.7 |
| O[C@H]1C=C[C@@H]([C@H]2C[C@H]2Br)O1 | 30.2 ± 0.7 |
| OC(O)=C/C=C/[C@H]1C[C@H]1Br | 32.5 ± 0.7 |
| OC1(O)C[C@H]1/C=C1\C[C@H]1Br | 57.3 ± 0.7 |

---

| isomer | energy |
|---|---|
| CC(=S)C(C)[BH2-]/[S+]=C(/C)P1CO1 | 0.0 |
| C/C(=[S+]/[BH2-]/C(C)=C(/C)S)P1CO1 | 2.2 ± 0.8 |
| C=C([BH2-]SC(C)P1CO1)C(C)=[SH+] | 10.4 ± 0.8 |
| CC(S/[BH-]=C(\C)[C-](C)[SH2+])=P1=[O+]C1 | 51.9 ± 2.2 |

---

| isomer | energy |
|---|---|
| C[C@H]1BCC[C@H]2C=C12 | 0.0 |
| B[C@H]1C[C@H]2/C(=C\C)[C@@H]12 | 16.0 ± 0.6 |
| B[C@H](C)C1=C[C@@H]1C=C | 21.8 ± 0.6 |

---

| isomer | energy |
|---|---|
| CC[C@H]1CCC[C@@H](N)[C@@H]1Cl | 0.0 |
| CCC(CCl)CC/C=C/N | 22.8 ± 0.7 |
| CC[C@H]1CCC[C@@H]([NH3+])[C-]1Cl | 62.7 ± 0.7 |

---

| isomer | energy |
|---|---|
| C/C(=C/C=C/c1ccc(N)cc1)C(=O)O | 0.0 |
| Nc1ccc(/C=C/[C@H]2C[C@H]2C(=O)O)cc1 | 10.9 ± 1.1 |
| Nc1ccc([C@H]2C[C@H]3C[C@H]3C(=O)O2)cc1 | 11.3 ± 1.1 |